Calculated reactions (gas phase, no zero-point energy)

From C=C(CCl)C(P)C=O
→ C=C(CCl)[C@@H]1P[C@@H]1O: barrier 225 ± 9 kJ/mol
→ O[C@@H]1C/C(=C\Cl)[C@@H]1P: barrier 258 ± 2 kJ/mol
→ C=C(C=P)CCl.C=O: barrier 266 ± 2 kJ/mol  (loss of formaldehyde)
→ PC1=C(CCl)COC1: barrier 285 ± 9 kJ/mol
→ C=C(CCl)/C(P)=C/O: barrier 291 ± 2 kJ/mol  ([1,3] hydrogen shift)
→ C#CCCl.O/C=C\P: barrier 312 ± 2 kJ/mol
→ PC1COC/C1=C/Cl: barrier 335 ± 9 kJ/mol